Easiest reactions found, calculated (gas phase, electronic energies; reactants and products apart; closed-shell steps only; from a machine-learned potential)

# CC[C@H]1[C@@](C)(CC)[C@@]1(C)F

| product | reaction energy (eV) | barrier (eV) |
|---|---|---|
| C/C=C/[C@](C)(F)[C@H](C)CC | -0.38 ± 0.03 | 3.03 ± 0.09 |


# C=C(O)C#CN.S=NC1CN1

| product | reaction energy (eV) | barrier (eV) |
|---|---|---|
| C=C(O)C(=C=N)SNC1CN1 | -2.03 ± 0.09 | -0.01 ± 0.09 |


# CCN(C[SiH3])OBN

| product | reaction energy (eV) | barrier (eV) |
|---|---|---|
| C=NCC.NBO[SiH3] | -1.99 ± 0.02 | 1.26 ± 0.02 |
| CC/N=C/[SiH3].NBO | -0.85 ± 0.02 | 2.26 ± 0.02 |
| CC/N=C\[SiH3].NBO | -0.82 ± 0.02 | 2.39 ± 0.02 |
| C/C=N\C[SiH3].NBO | -1.02 ± 0.02 | 2.41 ± 0.02 |
| CCN(C)OBN[SiH3] | -0.82 ± 0.02 | 2.85 ± 0.02 |


# C1NOC1N1CN1

| product | reaction energy (eV) | barrier (eV) |
|---|---|---|
| C=N.O=CN1CN1 | -1.43 ± 0.02 | 1.60 ± 0.09 |


# C=C(O)[C@]1(C)OC[C@@H]1NC

| product | reaction energy (eV) | barrier (eV) |
|---|---|---|
| C=C(O)/C(C)=C\NC.C=O | 0.35 ± 0.03 | 2.65 ± 0.09 |
| C=C(O)C(C)=O.C=CNC | -0.21 ± 0.03 | 3.21 ± 0.09 |
| C=C(O)C(C)(/C=N/C)OC | -0.15 ± 0.03 | 3.93 ± 0.03 |


# C/C=C(/S)OC.CC(P)=C=O

| product | reaction energy (eV) | barrier (eV) |
|---|---|---|
| CCC(S)(OC)C(=O)C(C)=P | -0.98 ± 0.03 | 1.33 ± 0.03 |
| COC(=S)[C@H](C)[C@@](C)(P)C=O | -1.55 ± 0.03 | 1.55 ± 0.03 |